Computed barriers and reaction energies (electronic energies, gas phase; reactants and products apart; closed-shell steps only; machine-learned potential)

ClCC=[C:3]=[S:2].N=C[C@H]1O[C@@H]1[CH3:1]>>N=C[C@H]1O[C@@H]1[CH2:1]/[C:3](=C/CCl)[SH:2]
broken C1-H4; formed C1-C3, H4-S2
Ea = 56 ± 1 kcal/mol, ΔE = -24 ± 1 kcal/mol

N[C:1]#C[CH:2](O)[CH:3](O)[OH:4]>>N[CH:1]=C=[CH:2]O.O[CH:3]=[O:4]
broken C2-C3, O4-H5; formed C1-H5
Ea = 41 ± 1 kcal/mol, ΔE = 0 ± 1 kcal/mol

NC#CC(O)[CH:1]([OH:2])[OH:3]>>NC#CC(O)[CH:1]=[O:2].[OH2:3]
broken C1-O3, O2-H4; formed O3-H4
Ea = 47 ± 1 kcal/mol, ΔE = 13 ± 1 kcal/mol

N[C:1]#C[CH:2](C(O)O)[OH:3]>>N[C:1](=C=[CH:2]C(O)O)[OH:3]
broken C2-O3; formed C1-O3
Ea = 63 ± 1 kcal/mol, ΔE = -4 ± 1 kcal/mol

NC#[C:1][CH:2](C(O)O)[OH:3]>>NC#[CH:1].OC(O)[CH:2]=[O:3]
broken C1-C2, O3-H4; formed C1-H4
Ea = 65 ± 1 kcal/mol, ΔE = 20 ± 1 kcal/mol

OC(O)C(O)[C:2]#C[NH2:1]>>OC(O)C(O)[CH:2]=C=[NH:1]
broken N1-H3; formed C2-H3
Ea = 73 ± 1 kcal/mol, ΔE = -13 ± 1 kcal/mol

C/[CH:1]=C(Br)/C(F)=N\[OH:2]>>C[CH2:1]/C(Br)=C(/F)N=[O:2]
broken O2-H3; formed C1-H3
Ea = 37 ± 1 kcal/mol, ΔE = 15 ± 1 kcal/mol

C[CH:1](C)[O:2][N:3]1CO[CH:4]=C1N>>C[C:1](C)=[O:2].NC1=[N:3]CO[CH2:4]1
broken C1-H5, O2-N3; formed C4-H5
Ea = 17 ± 1 kcal/mol, ΔE = -45 ± 1 kcal/mol

CC(C)[O:1][N:2]1CO[CH:3]=C1N>>CC(C)[O:1][CH:3]1OC[N:2]=C1N
broken O1-N2; formed O1-C3
Ea = 24 ± 2 kcal/mol, ΔE = -54 ± 1 kcal/mol